Loss of carbon dioxide: 7 computed examples (electronic energies, gas phase; products apart; closed-shell steps only; from a machine-learned potential, ±1.8 kJ/mol)

(barrier, reaction energy; kJ/mol)
- COCC(F)(F)OC(=O)O → COCC(O)(F)F.O=C=O: 172, -45
- NSC(C=S)OC=O → NS/C=C/S.O=C=O: 182, -85
- CC1(C(=O)O)C=CC(=O)C1 → CC1=CCC(=O)C1.O=C=O: 197, -18
- CC1(C(=O)O)C=CC(=O)C1 → CC1=CC=C(O)C1.O=C=O: 203, 25
- C=C(C)COCOC=O → C=C(C)COC.O=C=O: 268, -63
- O=C1ONB(CO)O1 → O=C=O.ONB1CO1: 290, 115
- CC1(C(=O)O)C=CC(=O)C1 → CC1C=CC(=O)C1.O=C=O: 318, -24